Easiest reactions found, calculated (gas phase, no zero-point energy; products apart; closed-shell steps only; from a machine-learned potential)

**FC(F)=N/N=C1\OC2CN12**

| product | barrier (kcal/mol) | reaction energy (kcal/mol) |
|---|---|---|
| O=CCN=C=NN=C(F)F | 22 ± 2 | -26 ± 1 |
| C1=NC1.O=C=NN=C(F)F | 45 ± 1 | 5 ± 1 |
| FC1(F)N=N[C@@]12O[C@@H]1CN12 | 62 ± 1 | 15 ± 1 |


**O[C@@]12NC=C1C[C@@H]2Cl**

| product | barrier (kcal/mol) | reaction energy (kcal/mol) |
|---|---|---|
| N=CC1=C(O)C(Cl)C1 | 23 ± 1 | -45 ± 1 |
| N/C=C1/CC(Cl)C1=O | 47 ± 1 | -54 ± 1 |


**CC1O[SiH2]CC1=S**

| product | barrier (kcal/mol) | reaction energy (kcal/mol) |
|---|---|---|
| CC1O[SiH2]C=C1S | 58 ± 1 | -1 ± 1 |
| CC1=C(S)C[SiH2]O1 | 60 ± 1 | -2 ± 1 |
| C=CC(=S)C[SiH2]O | 63 ± 1 | 2 ± 1 |
| C/C=C(/S)C[SiH]=O | 64 ± 1 | 19 ± 1 |
| C/C=C1\C[SiH2]OS1 | 72 ± 2 | 12 ± 1 |